Loss of hydrogen chloride, calculated reaction energy (gas phase, no zero-point energy; products apart; closed-shell steps only; machine-learned potential, ±0.03 eV)

reaction energy in eV
C=C[C@H](C)[C@@H](Cl)CO | C=C/C(C)=C\CO.Cl | 0.71
CC1C=C1C(Cl)=C=C=S | CC1=CC1=C=C=C=S.Cl | 1.09
C=NCC(C)(Cl)CO | C=NCC(=C)CO.Cl | 1.01
C=NCC(Cl)(CN)C(=C)CO | C=NC/C(=C\N)C(=C)CO.Cl | 0.54
NCCNC(=O)CCCl | C=CC(=O)NCCN.Cl | 0.84
CC[C@H]1C[C@@H](O)[C@@H]1Cl | CCC1C=C(O)C1.Cl | 0.89